Calculated reaction energies (electronic energies, gas phase; products apart; closed-shell steps only; machine-learned potential, ±2 kJ/mol)

reaction, reaction energy (kJ/mol)
CSC(=S)C(C)(C)C>>CC(C)(C)C1(C)SS1  6
CSC(=S)C(C)(C)C>>CC(C)C.S=C1CS1  136
CSC(=S)C(C)(C)C>>C=C(C)C.CSC=S  108
CSC(=S)C(C)(C)C>>C=S.CC(C)(C)C=S  156
C[C@@H]1[C@@H](F)CN1C>>C/C=C/F.C=NC  75
C[C@@H]1[C@@H](F)CN1C>>CC1C=CN1C.F  80